Loss of hydrogen bromide, calculated (gas phase, electronic energies; products apart; closed-shell steps only; machine-learned potential, ±0.03 eV)

reaction energy in eV
C=CC(C#CC)CBr | Br.C=CC(=C)C#CC | 0.56
C/C=C1/OCCOP1Br | Br.C=CC1=POCCO1 | 1.51
BrCC1OCCS1 | Br.C=C1OCCS1 | 0.69
C[SiH](N)OC(=C=O)CCBr | Br.C=CC(=C=O)O[SiH](C)N | 0.74
C=C(Cl)C(Br)C(CC)CC | Br.C=C(Cl)C=C(CC)CC | 0.68
C[C@H](F)[C@](Br)(ON)OCS | Br.C/C(F)=C(/ON)OCS | 1.25
C[BH2-][NH2+]CCBr | Br.C=C[NH2+][BH2-]C | 1.00
CC/C=C(/N)C(Br)=C=S | Br.C/C=C/C(N)=C=C=S | 0.45